Easiest reactions found, calculated (electronic energies, gas phase; reactants and products apart; closed-shell steps only)

Reactions of CC(=C=S)CCl.N=CC(O)N=S
* CC(CCl)C(=S)S/N=C(\O)C=N, activation energy 17.4 ± 0.8 kcal/mol   reaction energy -60.4 ± 0.9 kcal/mol

Reactions of O=C1C=NSCCS1
* O=C=CNSCC=S, activation energy 52.5 ± 0.6 kcal/mol   reaction energy 31.2 ± 0.6 kcal/mol
* C=CS/N=C\C(O)=S, activation energy 56.3 ± 0.6 kcal/mol   reaction energy 12.7 ± 0.6 kcal/mol
* OC1=C=NSCCS1, activation energy 63.6 ± 0.6 kcal/mol   reaction energy 33.4 ± 0.6 kcal/mol
* O=C/C=N\SCC=S, activation energy 67.0 ± 0.6 kcal/mol   reaction energy 21.6 ± 0.6 kcal/mol
* O=C=C=NSCCS, activation energy 73.2 ± 0.6 kcal/mol   reaction energy 40.1 ± 0.6 kcal/mol
* O[C@]12C=NS[C@H]1CS2, activation energy 83.0 ± 0.6 kcal/mol   reaction energy 1.0 ± 0.6 kcal/mol

Reactions of CO[C@H](O)[C@@H]1N/C1=C\CF
* C=CC1=N[C@H]1[C@@H](O)OC.F, activation energy 41.7 ± 0.7 kcal/mol   reaction energy 4.3 ± 0.7 kcal/mol
* CO.O=CC1N/C1=C\CF, activation energy 45.9 ± 0.7 kcal/mol   reaction energy 15.5 ± 0.7 kcal/mol
* CO[C@H](O)[C@@H]1N=C1CCF, activation energy 49.0 ± 0.7 kcal/mol   reaction energy -6.4 ± 0.7 kcal/mol
* COC(O)/C=C(N)\C=C/F, activation energy 60.8 ± 2.1 kcal/mol   reaction energy -24.1 ± 0.7 kcal/mol
* COC(O)/C=N\C=C/CF, activation energy 67.2 ± 0.7 kcal/mol   reaction energy -16.2 ± 0.7 kcal/mol
* C=C=C1N[C@H]1[C@@H](O)OC.F, activation energy 76.1 ± 0.7 kcal/mol   reaction energy 26.3 ± 0.7 kcal/mol

Reactions of CC(C)C1(N)CCCO1
* CC(C)C(=N)CCCO, activation energy 50.4 ± 0.6 kcal/mol   reaction energy 7.7 ± 0.6 kcal/mol
* CC(C)/C(N)=C\CCO, activation energy 66.8 ± 0.6 kcal/mol   reaction energy 13.9 ± 0.6 kcal/mol
* CCCOC(=N)C(C)C, activation energy 87.9 ± 0.6 kcal/mol   reaction energy 2.9 ± 0.6 kcal/mol
* C=CCC(N)(O)C(C)C, activation energy 89.4 ± 0.6 kcal/mol   reaction energy 10.2 ± 0.6 kcal/mol
* CCC.N=C1CCCO1, activation energy 97.4 ± 0.6 kcal/mol   reaction energy 11.8 ± 0.6 kcal/mol

Reactions of C=C=CC(C)=S.Cc1nn(C)[nH]s[nH]1
* C=CC(C(C)=S)n1s[nH]n(C)nc1C, activation energy 69.8 ± 1.1 kcal/mol   reaction energy -22.9 ± 1.0 kcal/mol

Reactions of CN(C)/C=N/O
* CN(C)C#N.O, activation energy 60.3 ± 0.4 kcal/mol   reaction energy -24.6 ± 0.4 kcal/mol
* C/N=C/N(C)O, activation energy 76.4 ± 0.4 kcal/mol   reaction energy 2.9 ± 0.4 kcal/mol
* CN(C)CN=O, activation energy 80.0 ± 0.4 kcal/mol   reaction energy 21.8 ± 0.4 kcal/mol

Reactions of C=C(Cl)NCCO
* C=C=NCCO.Cl, activation energy 42.8 ± 0.5 kcal/mol   reaction energy 21.1 ± 0.5 kcal/mol
* CC1(Cl)NCCO1, activation energy 45.4 ± 0.5 kcal/mol   reaction energy -17.7 ± 0.5 kcal/mol
* C=CO.CC(=N)Cl, activation energy 53.9 ± 0.5 kcal/mol   reaction energy 6.5 ± 0.5 kcal/mol
* C/C(Cl)=N/CCO, activation energy 61.7 ± 0.5 kcal/mol   reaction energy -11.1 ± 0.5 kcal/mol
* C=CNC(=C)Cl.O, activation energy 72.3 ± 0.5 kcal/mol   reaction energy 9.9 ± 0.5 kcal/mol
* C=C(N)Cl.C=CO, activation energy 82.7 ± 0.5 kcal/mol   reaction energy 16.0 ± 0.5 kcal/mol
* C=C(Cl)NC.C=O, activation energy 98.8 ± 0.5 kcal/mol   reaction energy 22.9 ± 0.5 kcal/mol

Reactions of CCSC(C)=C=C=O
* C=C.CC(=S)C=C=O, activation energy 45.0 ± 0.6 kcal/mol   reaction energy 11.0 ± 0.6 kcal/mol
* CC#CC=O.CC=S, activation energy 50.0 ± 0.6 kcal/mol   reaction energy 31.5 ± 0.6 kcal/mol
* CCOC#CC(C)=S, activation energy 78.4 ± 0.7 kcal/mol   reaction energy 26.0 ± 0.6 kcal/mol
* C=C=C=C=O.CCS, activation energy 79.2 ± 2.1 kcal/mol   reaction energy 37.3 ± 0.6 kcal/mol

Reactions of CC1=C(CN)C(Cl)C1=O
* CC(=C=O)/C(=C/Cl)CN, activation energy 29.0 ± 0.6 kcal/mol   reaction energy 2.2 ± 0.6 kcal/mol
* C=C1[C@]2(CN)[C@@H](Cl)[C@]12O, activation energy 70.9 ± 0.6 kcal/mol   reaction energy 49.6 ± 0.6 kcal/mol
* CC1=C(CN)C(Cl)=C1O, activation energy 91.7 ± 0.7 kcal/mol   reaction energy 49.0 ± 0.6 kcal/mol

Reactions of C/C=C(\C=O)C(C)(F)C(C)=N
* CC#N.CC/C(C=O)=C(\C)F, activation energy 48.4 ± 0.8 kcal/mol   reaction energy 2.6 ± 0.8 kcal/mol
* C=C(N)C(C)(F)/C(C=O)=C/C, activation energy 71.1 ± 0.8 kcal/mol   reaction energy 4.7 ± 0.8 kcal/mol
* CC1=N[C@H](C)[C@@H](C=O)[C@]1(C)F, activation energy 84.5 ± 0.8 kcal/mol   reaction energy -16.1 ± 0.8 kcal/mol
* C/C=C(\C=O)C(C)F.C=C=N, activation energy 112.6 ± 0.8 kcal/mol   reaction energy 32.4 ± 0.8 kcal/mol

Reactions of CC(=N)PCN.CC1=C(Br)[SiH2]1
* CC(=N)PCN[C@]1(C)[SiH2][C@H]1Br, activation energy 46.2 ± 0.8 kcal/mol   reaction energy -12.9 ± 0.8 kcal/mol

Reactions of ONC1=C=NCC1
* [O-]/[NH+]=C1\C=NCC1, activation energy 0.3 ± 0.5 kcal/mol   reaction energy -51.0 ± 0.5 kcal/mol
* O/N=C1/C=NCC1, activation energy 22.6 ± 0.5 kcal/mol   reaction energy -64.9 ± 0.5 kcal/mol